Computed reactions, easiest found (gas phase, no zero-point energy; products apart; closed-shell steps only; machine-learned potential)

CCNC=O
  CC/N=C/O   activation energy 47.1 ± 0.4 kcal/mol, reaction energy 11.7 ± 0.3 kcal/mol  ([1,3] hydrogen shift)
  C=C.N=CO   activation energy 64.5 ± 0.4 kcal/mol, reaction energy 32.9 ± 0.4 kcal/mol  (loss of ethylene)
  CCOC=N   activation energy 70.7 ± 0.4 kcal/mol, reaction energy 15.0 ± 0.3 kcal/mol  ([1,3] shift of a group)
  C=C.NC=O   activation energy 88.2 ± 0.4 kcal/mol, reaction energy 22.1 ± 0.3 kcal/mol  (loss of ethylene)
O=NSN1CC1
  O=NCCN=S   activation energy 39.0 ± 0.5 kcal/mol, reaction energy 5.0 ± 2.0 kcal/mol
  C=[N+]([CH2-])SN=O   activation energy 41.8 ± 0.4 kcal/mol, reaction energy 26.3 ± 0.4 kcal/mol  (ring opening)
  C/C=N/SN=O   activation energy 51.2 ± 2.1 kcal/mol, reaction energy -22.5 ± 0.4 kcal/mol
  C1=NC1.ON=S   activation energy 53.0 ± 0.4 kcal/mol, reaction energy 25.4 ± 0.4 kcal/mol
  O=NC1CN1S   activation energy 73.8 ± 2.0 kcal/mol, reaction energy 6.9 ± 0.5 kcal/mol
C[C@@H]1C[C@@H](F)CO1
  C=CCC(F)CO   activation energy 68.2 ± 0.5 kcal/mol, reaction energy 11.9 ± 0.5 kcal/mol
  CCCC(F)C=O   activation energy 93.0 ± 2.1 kcal/mol, reaction energy 2.6 ± 0.5 kcal/mol
C=C(C)[C@@H](C)[C@@H](C)ON
  C=CON.CC=C(C)C   activation energy 59.7 ± 0.6 kcal/mol, reaction energy 23.5 ± 0.6 kcal/mol
  C=C(C)/C(C)=C\C.NO   activation energy 71.6 ± 0.6 kcal/mol, reaction energy 16.0 ± 0.6 kcal/mol
COC([BH-]1[NH2+]S1)C(C)N
  COC([BH-]1N[SH+]1)C(C)N   activation energy 33.5 ± 0.6 kcal/mol, reaction energy 15.4 ± 0.6 kcal/mol
  CO[C@@H](B(N)S)[C@@H](C)N   activation energy 52.3 ± 2.1 kcal/mol, reaction energy -44.6 ± 0.7 kcal/mol
  C[C@@H](N)[C@H](BN)[O+](C)[S-]   activation energy 58.6 ± 2.1 kcal/mol, reaction energy 23.9 ± 0.7 kcal/mol
  C/C=C(\OC)[BH-]1[NH2+]S1.N   activation energy 69.3 ± 0.7 kcal/mol, reaction energy 13.8 ± 0.6 kcal/mol  (loss of ammonia)
  C=CC(OC)[BH-]1[NH2+]S1.N   activation energy 76.4 ± 0.6 kcal/mol, reaction energy 19.3 ± 0.7 kcal/mol  (loss of ammonia)
  C.COC(C=N)[BH-]1[NH2+]S1   activation energy 90.5 ± 2.1 kcal/mol, reaction energy 16.2 ± 0.6 kcal/mol  (loss of methane)
  CC=N.COC[BH-]1[NH2+]S1   activation energy 101.8 ± 0.7 kcal/mol, reaction energy 22.3 ± 0.6 kcal/mol
CC(N)(F)CCl
  CC(=N)CCl.F   activation energy 43.0 ± 0.4 kcal/mol, reaction energy 16.2 ± 0.4 kcal/mol  (loss of hydrogen fluoride)
  C/C(N)=C/Cl.F   activation energy 43.0 ± 0.4 kcal/mol, reaction energy 16.2 ± 0.4 kcal/mol  (loss of hydrogen fluoride)
  C=C(N)CCl.F   activation energy 45.7 ± 0.4 kcal/mol, reaction energy 19.0 ± 0.4 kcal/mol  (loss of hydrogen fluoride)
  C/C(N)=C\Cl.F   activation energy 46.8 ± 0.4 kcal/mol, reaction energy 19.9 ± 0.4 kcal/mol  (loss of hydrogen fluoride)
  CC(F)(Cl)CN   activation energy 60.7 ± 0.4 kcal/mol, reaction energy 6.5 ± 0.4 kcal/mol
  CCC(=N)F.Cl   activation energy 69.2 ± 0.4 kcal/mol, reaction energy 12.5 ± 0.4 kcal/mol  (loss of hydrogen chloride)
  CC(=N)F.CCl   activation energy 95.6 ± 0.5 kcal/mol, reaction energy 18.2 ± 0.4 kcal/mol  (loss of chloromethane)